Computed activation energies (gas phase, electronic energies; relative to separate molecules; closed-shell steps only)

reactant: CS[C@H:1]1NN[C@@:2]1(O)C(=S)CN
product: CS/[CH:1]=[NH+]\N/[C:2](O)=C(/[S-])CN
bonds: broken C1-C2
barrier: 1.50 ± 0.09 eV

reactant: CS[C@@H]1N[NH:1][C@@:2]1(C(=S)CN)[OH:3]
product: CSC(N[NH2:1])[C:2](C(=S)CN)=[O:3]
bonds: broken N1-C2, O3-H4; formed N1-H4
barrier: 1.74 ± 0.03 eV

reactant: CS[C@@H]1N[NH:1][C@@:2]1(C(=S)CN)[OH:3]
product: CSC1N[N:1]=[C:2]1C(=S)CN.[OH2:3]
bonds: broken N1-H4, C2-O3; formed O3-H4
barrier: 2.67 ± 0.03 eV

reactant: C[S:1][C@H:2]1[C@@](O)(C(=S)CN)N[NH:3]1
product: C[SH:1].NCC(=S)C1(O)N[N:3]=[CH:2]1
bonds: broken S1-C2, N3-H4; formed S1-H4
barrier: 2.76 ± 0.03 eV

reactant: CS[C@@H:1]1NN[C@@:2]1(C(=S)CN)[OH:3]
product: CS[C:1]1=[C:2](C(=S)CN)NN1.[OH2:3]
bonds: broken C1-H4, C2-O3; formed O3-H4
barrier: 3.29 ± 0.03 eV

reactant: CC1([SiH3:1])CO[CH:3]=[CH:2]1
product: C[C@]12CO[CH2:3][C@H:2]1[SiH2:1]2
bonds: broken Si1-H4; formed Si1-C2, C3-H4
barrier: 2.61 ± 0.02 eV

reactant: C[C:1]1([SiH3:2])C=C[O:3][CH2:4]1
product: C[C:1](/C=C\[O:3][SiH3:2])=[CH2:4]
bonds: broken C1-Si2, O3-C4; formed Si2-O3
barrier: 2.69 ± 0.02 eV

reactant: CC1([SiH3])CO[CH:2]=[CH:1]1
product: CC1([SiH3])CO[C:2][CH2:1]1
bonds: broken C2-H3; formed C1-H3
barrier: 2.86 ± 0.02 eV

reactant: C[C:1]1([SiH3:2])[CH:3]=[CH:4]O[CH2:5]1
product: C[C:1]1=[CH:5]O[CH2:4][CH:3]1[SiH3:2]
bonds: broken C1-Si2, C5-H6; formed Si2-C3, C4-H6
barrier: 3.71 ± 0.02 eV

reactant: C[C:1]1([SiH3:2])C=[CH:3]O[CH2:4]1
product: C[C:1]1=C[CH2:3]O[CH:4]1[SiH3:2]
bonds: broken C1-Si2, C4-H5; formed Si2-C4, C3-H5
barrier: 3.86 ± 0.02 eV

reactant: C=C(S)N[OH:3].O1[SiH2][C:2]1=[O:1]
product: C=C(S)N[O:3][C:2]1([OH:1])O[SiH2]1
bonds: broken O3-H4; formed O1-H4, C2-O3
barrier: 1.74 ± 0.03 eV

reactant: C[Si@@H]1S[C@@H:2]([CH3:1])[CH2:3]C1=[S:4]
product: C[SiH](S[CH:2]=[CH2:1])C(=[CH2:3])[SH:4]
bonds: broken C1-H5, C2-C3; formed S4-H5
barrier: 2.33 ± 0.02 eV

reactant: C[C@@H]1S[Si@@H](C)C(=[S:2])[CH2:1]1
product: C[C@@H]1S[Si@@H](C)C([SH:2])=[CH:1]1
bonds: broken C1-H3; formed S2-H3
barrier: 2.55 ± 0.02 eV

reactant: C[C@H]1CC(=[S:1])[Si@H:2](C)S1
product: CC1CC([SH:1])=[Si:2](C)S1
bonds: broken Si2-H3; formed S1-H3
barrier: 2.63 ± 0.03 eV

reactant: C[Si@H]1C(=S)C[C@H:2]([CH3:1])[S:3]1
product: C[SiH](C(=S)C[CH:2]=[CH2:1])[SH:3]
bonds: broken C1-H4, C2-S3; formed S3-H4
barrier: 2.79 ± 0.03 eV

reactant: C[Si@H]1C(=S)[CH2:2][C@H:1](C)[S:3]1
product: C[SiH](C(=S)/[CH:2]=[CH:1]/C)[SH:3]
bonds: broken C1-S3, C2-H4; formed S3-H4
barrier: 2.96 ± 0.03 eV

reactant: C[C@H:1]1CC(=S)[Si@H:2](C)[S:3]1
product: C[CH2:1]CC(=S)[Si:2](C)=[S:3]
bonds: broken C1-S3, Si2-H4; formed C1-H4
barrier: 2.99 ± 0.09 eV

reactant: NC[CH:3](C=[CH2:4])[O:2]/C=[CH:1]/OC(F)(F)F
product: NC/[CH:3]=C/[CH2:4][CH:1](C=[O:2])OC(F)(F)F
bonds: broken O2-C3; formed C1-C4
barrier: 1.10 ± 0.04 eV

reactant: C=CC(C[NH2:3])O/[CH:2]=[CH:1]/OC(F)(F)F
product: C=C[C@@H]1C[NH:3][C@@H:2]([CH2:1]OC(F)(F)F)O1
bonds: broken N3-H4; formed C1-H4, C2-N3
barrier: 2.16 ± 0.04 eV

reactant: NC[CH:3](C=[CH2:4])O/[CH:2]=[CH:1]/OC(F)(F)F
product: NC[C:3]1=C[CH2:4][CH:1](OC(F)(F)F)[CH2:2]O1
bonds: broken C3-H5; formed C1-C4, C2-H5
barrier: 2.83 ± 0.04 eV

reactant: CCN(S)[C:3]#[N:4].C[CH2:1]/N=[CH:2]/ON
product: CCN(S)/[CH:3]=[N:4]/[CH:2](/N=[CH:1]\C)ON
bonds: broken C1-H5; formed C2-N4, H5-C3
barrier: 1.61 ± 0.04 eV

reactant: CC(O)[C:1]#C[O:2][CH2:3][NH2:4]
product: CC(O)[CH:1]=C=[O:2].[CH2:3]=[NH:4]
bonds: broken O2-C3, N4-H5; formed C1-H5
barrier: 0.86 ± 0.03 eV

reactant: C[CH:1](C#[C:3]OCN)[OH:2]
product: C[CH:1]=C=[C:3](OCN)[OH:2]
bonds: broken C1-O2; formed O2-C3
barrier: 2.67 ± 0.02 eV

reactant: C[CH:1]([OH:2])[C:3]#COCN
product: C[CH:1]=[O:2].NCOC#[CH:3]
bonds: broken C1-C3, O2-H4; formed C3-H4
barrier: 3.31 ± 0.02 eV

reactant: N=C[CH:4]=C=[C:3]1C[CH:2]1[CH3:1]
product: N=C[CH2:4]C#[C:3]C[CH:2]=[CH2:1]
bonds: broken C1-H5, C2-C3; formed C4-H5
barrier: 1.87 ± 0.02 eV

reactant: CC1[CH2:1][C:2]1=C=CC=[NH:3]
product: CC1[CH2:1][NH:3]C=CC#[C:2]1
bonds: broken C1-C2; formed C1-N3
barrier: 2.05 ± 0.09 eV

reactant: CC1C(=[C:2]=CC=[NH:3])[CH2:1]1
product: C[C@@H]1C2=[C:2](/C=C\[NH2:3])[C@@H:1]21
bonds: broken C1-H4; formed C1-C2, N3-H4
barrier: 2.38 ± 0.02 eV

reactant: CC1[CH2:1][C:2]1=C=C[CH:3]=N
product: CC([CH3:1])[C:2]#CC=[C:3]=N
bonds: broken C1-C2, C3-H4; formed C1-H4
barrier: 2.92 ± 0.03 eV

reactant: CC1CC1=C=[CH:1][CH:2]=[NH:3]
product: CC1CC1=C=[CH2:1].[CH:2]#[N:3]
bonds: broken C1-C2, N3-H4; formed C1-H4
barrier: 4.30 ± 0.03 eV